Loss of hydrogen sulfide: 6 computed examples (gas phase, electronic energies; products apart; closed-shell steps only; from a machine-learned potential)

(reaction energy, barrier; kJ/mol)
C[C@@H]1COC(=O)[C@@]1(N)S → CC1COC(=O)C1=N.S: 73 ± 3, 197 ± 3
C=C(O)N(C)C(S)CC → C=C(O)N(C)/C=C/C.S: 76 ± 3, 202 ± 3
CCC1=C[SiH2]CC1(C)S → CCC1=C[SiH2]C=C1C.S: 78 ± 3, 226 ± 3
C/C=C(/C)C(C)(S)Br → C=C(Br)/C(C)=C\C.S: 69 ± 2, 252 ± 9
CC1=CC[C@@H](CCS)[C@H]1O → C=C[C@@H]1CC=C(C)[C@@H]1O.S: 89 ± 3, 298 ± 3
C/C=C(\C)SCCS → C=CS/C(C)=C/C.S: 90 ± 2, 327 ± 2